Calculated barriers for different R in [R]C=C=C with acetaldehyde enolate (addition) (gas phase, electronic energies; relative to the pair in contact; lowest routes found; ±0.02 eV)

R = cyanomethyl: C=C=CCC#N.C=C[O-] → C=[C-]C(CC#N)OC=C

| R | barrier (eV) | reaction energy (eV) |
|---|---|---|
| acetoxy | 0.70 | 0.55 |
| cyanomethyl | 0.90 | 0.75 |
| fluoromethyl | 0.91 | 0.90 |
| chloromethyl | 0.93 | 0.91 |
| methoxycarbonyl | 1.09 | 1.07 |
| aminomethyl | 1.19 | 0.89 |